Computed reactions, easiest found (electronic energies, gas phase; reactants and products apart)

CCC1=C(C#COC)S1

| product | barrier (kJ/mol) | reaction energy (kJ/mol) | kind |
|---|---|---|---|
| CCC(=C=S)C#COC | 102 ± 3 | -92 ± 3 |  |
| COC#CC(=S)C1CC1 | 177 ± 3 | -93 ± 3 |  |
| CC=C=C(S)C#COC | 184 ± 3 | -36 ± 3 |  |
| C/C=C1\SC1=C=COC | 187 ± 3 | -89 ± 3 | [1,5] hydrogen shift |
| COC=C=C1SC12CC2 | 253 ± 3 | -47 ± 3 |  |

C1=CC=CN=1.PCC1=CCC1

| product | barrier (kJ/mol) | reaction energy (kJ/mol) | kind |
|---|---|---|---|
| PC[C@]12CC[C@H]1[C@@]21C=CC=N1 | 56 ± 9 | -382 ± 9 | [2+1] cycloaddition |

CC[C@H](C)[C@H](C)[C@H](Cl)CC

| product | barrier (kJ/mol) | reaction energy (kJ/mol) | kind |
|---|---|---|---|
| CC/C=C(\C)C(C)CC.Cl | 220 ± 3 | 69 ± 3 | loss of hydrogen chloride |